Calculated reaction energies (electronic energies, gas phase; products apart; from a machine-learned potential, ±2 kJ/mol)

{"reactant": "CC(CN)S(C)=O", "reactions_kj_mol": [{"product": "C=CCN.CSO", "reaction_energy": 90}, {"product": "[CH2-][S+](O)C(C)CN", "reaction_energy": 117, "type": "[1,3] hydrogen shift"}, {"product": "C[C-](CN)[S+](C)O", "reaction_energy": 119, "type": "[1,3] hydrogen shift"}, {"product": "C=N.C[CH-][S+](C)O", "reaction_energy": 214}]}